Computed reactions and their energies (gas phase, no zero-point energy; products apart; closed-shell steps only; ±3 kJ/mol)

From CC(CC#CON)CSN

| product | reaction energy (kJ/mol) | kind |
|---|---|---|
| C=C=CON.C=CCSN | +75 |  |